Lowest calculated barriers found (electronic energies, gas phase; reactants and products apart; closed-shell steps only; machine-learned potential)

reaction, barrier, reaction energy (kcal/mol)
C1O[C@@H]2N[C@@H]2S1 >> C=O.N=CC=S  42.6 ± 0.4  12.3 ± 0.4
C1O[C@@H]2N[C@@H]2S1 >> N=C1CSCO1  56.6 ± 2.1  -27.1 ± 0.4
C1O[C@@H]2N[C@@H]2S1 >> NC1=CSCO1  59.6 ± 0.5  -17.6 ± 0.4
C1O[C@@H]2N[C@@H]2S1 >> C1=NCSCO1  61.0 ± 0.4  -19.9 ± 0.4
C1O[C@@H]2N[C@@H]2S1 >> OCSC1C=N1  63.5 ± 0.4  18.0 ± 0.4
C1O[C@@H]2N[C@@H]2S1 >> SCOC1C=N1  66.4 ± 0.4  22.9 ± 0.4
C1O[C@@H]2N[C@@H]2S1 >> C1=NCOCS1  67.9 ± 0.4  -16.0 ± 0.4
C/C(O)=C(\C)Cl.O=C1NN=C1Cl >> CC(=O)[C@@](C)(Cl)[C@]1(O)NN=C1Cl  19.2 ± 0.8  -20.1 ± 0.8
C/C(O)=C(\C)Cl.O=C1NN=C1Cl >> C=C(Cl)[C@@](C)(O)[C@@]1(Cl)NNC1=O  26.2 ± 0.9  -20.9 ± 0.9
C/C(O)=C(\C)Cl.O=C1NN=C1Cl >> C=C(O)[C@@](C)(Cl)[C@]1(O)NN=C1Cl  30.0 ± 0.8  -6.3 ± 0.8
C/C(O)=C(\C)Cl.O=C1NN=C1Cl >> C/C(Cl)=C(\C)OC1(Cl)NNC1=O  47.0 ± 0.9  -12.2 ± 0.8
CC1=NOC1CCF >> C/C(=C\CCF)N=O  38.6 ± 0.6  4.2 ± 0.6
CC1=NOC1CCF >> CC#N.O=CCCF  39.4 ± 2.1  -36.8 ± 0.6
CC1=NOC1CCF >> C=CC1ON=C1C.F  62.9 ± 0.6  14.6 ± 0.6
CC1=NOC1CCF >> CC(/C=C\CF)=N/O  63.0 ± 0.6  -5.3 ± 0.6
CC1=NOC1CCF >> CC(/C=C/CF)=N/O  64.7 ± 0.6  -10.0 ± 0.6
CC1=NOC1CCF >> C=CF.CC1=CON1  70.6 ± 0.6  43.5 ± 0.6
CC1=NOC1CCF >> C=C=N.O=CCCF  75.0 ± 0.6  -8.9 ± 0.6
NC1(P)CCN1 >> NCCC(N)=P  42.1 ± 0.4  -17.1 ± 0.4
NC1(P)CCN1 >> NC1=NCC1.P  44.4 ± 0.4  10.8 ± 0.4
NC1(P)CCN1 >> N=C1CCN1.P  45.7 ± 0.5  9.9 ± 0.4
NC1(P)CCN1 >> N=C(P)CCN  50.1 ± 2.0  -9.2 ± 0.4
NC1(P)CCN1 >> N.PC1=NCC1  63.8 ± 0.4  14.0 ± 0.4
CC(=O)C#CCl.O=NC1CCS1 >> CC(=O)/C1=C(\Cl)O/N=C/CCS1  28.5 ± 0.8  -52.2 ± 0.8
CC(=O)C#CCl.O=NC1CCS1 >> CC(O)=C=C(Cl)[C@@H]1C[C@@H](N=O)S1  60.8 ± 0.8  -25.9 ± 0.9
CC(=O)C#CCl.O=NC1CCS1 >> CC(O)=C=C(Cl)[C@@H]1CS[C@H]1N=O  62.3 ± 0.9  -24.8 ± 0.9
CC(=O)C#CCl.O=NC1CCS1 >> CC(O)=C=C(Cl)[C@@H]1CS[C@@H]1N=O  65.2 ± 0.9  -25.2 ± 0.8
C[C@@H]1[C@@H](Cl)C12CC2 >> C/C=C1\CCC1Cl  58.0 ± 2.1  -17.8 ± 0.5
C[C@@H]1[C@@H](Cl)C12CC2 >> C=CC1(CCl)CC1  63.7 ± 0.5  -13.4 ± 0.5
C[C@@H]1[C@@H](Cl)C12CC2 >> C/C=C(\Cl)C1CC1  76.4 ± 2.1  -16.1 ± 0.5
C[C@@H]1[C@@H](Cl)C12CC2 >> CC1C=C1CCCl  79.2 ± 0.5  9.5 ± 0.5
C[C@@H]1[C@@H](Cl)C12CC2 >> CCC(Cl)C1=CC1  86.9 ± 2.1  10.3 ± 0.5
CC#COC(C)(C)Br >> C=C(C)Br.CC=C=O  37.1 ± 0.6  -8.3 ± 0.6
CC#COC(C)(C)Br >> Br.C=C(C)OC#CC  41.0 ± 0.6  23.3 ± 0.6
CC#COC(C)(C)Br >> CC#COC(C)CBr  68.1 ± 0.6  3.0 ± 0.6
CC#COC(C)(C)Br >> CC(=C=O)C(C)(C)Br  72.3 ± 2.1  -35.9 ± 0.6
CN(C)C1CBCN1 >> C[N+](C)=CC[BH-]1CN1  35.6 ± 0.6  17.6 ± 0.6
CN(C)C1CBCN1 >> C=[N+]1[BH2-]CC1N(C)C  53.2 ± 0.6  8.4 ± 0.6